Partners for C=C=CS(C)(=O)=O: lowest calculated barriers found (gas phase, electronic energies; relative to separate molecules; closed-shell steps only; ±0.6 kcal/mol)

barrier and reaction energy in kcal/mol
methanol → C=C(C=S(C)(=O)O)OC   15.9   5.2
hydroxylamine → C=C(C=S(C)(=O)[O-])[NH2+]O   9.6   -2.1
imidazole → C=C1C=S(C)(=O)OC2NC=NC12   34.7   11.0
ammonia → C=C=CS(C)(N)(=O)O   57.7   53.1
water → C=C(O)C=S(C)(=O)O   22.6   9.7
hydrazine → C=C(C=S(C)(=O)[O-])[NH2+]N   11.9   -7.7